[1,4] hydrogen shift, calculated barrier and reaction energy (gas phase, no zero-point energy; closed-shell steps only)

(barrier, reaction energy; eV)
C=CCCC(=N)[O-]>>[CH2-]/C=C\CC(N)=O  1.07 ± 0.02  0.61 ± 0.02
CB1CC(N)=C(N)C1=N>>C[B-]1=C(N)C(=N)C(=[NH2+])C1  1.16 ± 0.03  0.39 ± 0.03
C[C@H](F)[C@]1(S)CN=CNC1>>C[C@H](F)[C@]1([S-])CNC=[NH+]C1  1.37 ± 0.03  0.58 ± 0.03
O=NC(=O)N1NO1>>[O-]/N=C(\O)[N+]1=NO1  1.90 ± 0.09  0.81 ± 0.09
O=C=C(O)S>>OC([S-])=C=[OH+]  1.91 ± 0.09  1.21 ± 0.02
FC(S)C(S)=C1CCC1>>FC([S-])C(=[SH+])C1CCC1  1.92 ± 0.03  1.90 ± 0.09
O=C(/C=C/[O-])CCc1ccccc1>>O=[C-]/C=C(\O)CCc1ccccc1  2.32 ± 0.02  2.18 ± 0.02
C/[S+]=C/Cc1ccc(N)cc1>>CSCCC1=C=CC(=[NH2+])C=C1  2.45 ± 0.04  2.35 ± 0.09
CSC(=O)C(O)C(=S)CCl>>C[SH+]C(=O)C([O-])C(=S)CCl  2.57 ± 0.03  2.50 ± 0.03
C/C=C/C(OC)=C(C)C>>C=[O+][C-](/C=C/C)C(C)C  2.59 ± 0.02  1.85 ± 0.09
O=C(Cl)C1=CNC1>>O/C(Cl)=C1/C=[NH+][CH-]1  2.96 ± 0.02  2.37 ± 0.03
O=C1OC=CCO1>>OC1=[O+][CH-]C=CO1  4.27 ± 0.01  2.99 ± 0.01